Loss of carbon dioxide: 5 computed examples (electronic energies, gas phase; products apart; closed-shell steps only; ±0.5 kcal/mol)

barrier, reaction energy in kcal/mol
N/N=C\CC(=O)O | C=CNN.O=C=O | 51 | 4
O=C=C(O)C(=O)O | O=C=O.OC#CO | 54 | 34
O=C=C(O)C(=O)O | O=C=CO.O=C=O | 58 | 4
N/N=C\CC(=O)O | C/C=N\N.O=C=O | 76 | -5
N#CC(=O)OCF | O=C=O.[C-]#[N+]CF | 83 | 0